Calculated reactions, lowest barriers found (gas phase, no zero-point energy; reactants and products apart; machine-learned potential)

{
  "reactant": "C=CN(C)C.CC(=O)OCN=[N+]=[N-]",
  "reactions_kcal_mol": [
    {
      "product": "CC(=O)OCN1N=NCC1N(C)C",
      "barrier": 16.6,
      "reaction_energy": -27.3,
      "error": 1.0,
      "type": "[3+2] cycloaddition"
    }
  ]
}

{
  "reactant": "CN(O)C(O)=C=CO",
  "reactions_kcal_mol": [
    {
      "product": "C#CC(=O)N(C)O.O",
      "barrier": 22.4,
      "reaction_energy": -6.3,
      "error": 0.6,
      "type": "loss of water"
    },
    {
      "product": "CN(O)C(=O)/C=C/O",
      "barrier": 26.2,
      "reaction_energy": -39.9,
      "error": 0.6,
      "type": "[1,3] hydrogen shift"
    },
    {
      "product": "CN(O)/C(O)=C\\C=O",
      "barrier": 39.8,
      "reaction_energy": -34.6,
      "error": 0.6,
      "type": "[1,3] hydrogen shift"
    },
    {
      "product": "CN(O)C#CC=O.O",
      "barrier": 50.6,
      "reaction_energy": 14.1,
      "error": 0.6,
      "type": "loss of water"
    }
  ]
}

{
  "reactant": "CS.[SiH4]",
  "reactions_kcal_mol": [
    {
      "product": "CS[SiH3].[H][H]",
      "barrier": 48.9,
      "reaction_energy": -8.8,
      "error": 0.3
    },
    {
      "product": "[H][H].[SiH3]CS",
      "barrier": 79.2,
      "reaction_energy": 5.7,
      "error": 0.2
    },
    {
      "product": "C.[SiH3]S",
      "barrier": 81.8,
      "reaction_energy": -27.8,
      "error": 0.2
    }
  ]
}

{
  "reactant": "CN=[N+]=[N-].Oc1ccccc1",
  "reactions_kcal_mol": [
    {
      "product": "CN1N=N[C@@H]2C=CC=C(O)[C@@H]21",
      "barrier": 32.5,
      "reaction_energy": 4.2,
      "error": 0.8,
      "type": "[3+2] cycloaddition"
    },
    {
      "product": "CN1N=N[C@@H]2C=CC(O)=C[C@@H]21",
      "barrier": 33.2,
      "reaction_energy": 4.7,
      "error": 0.8,
      "type": "[3+2] cycloaddition"
    },
    {
      "product": "CN1N=N[C@@]2(O)C=CC=C[C@@H]12",
      "barrier": 36.2,
      "reaction_energy": 5.0,
      "error": 0.8,
      "type": "[3+2] cycloaddition"
    }
  ]
}